Loss of acetaldehyde, calculated (gas phase, electronic energies; products apart; closed-shell steps only; ±0.6 kcal/mol)

reaction energy in kcal/mol
- CCOC(C)(O)C#CCCF → CC(O)=C=CCCF.CC=O: 9
- BrC1=NCCOC1 → CC=O.N#CCBr: 6
- CCOC(=N)C#CC=N → CC=O.N=C=C=CC=N: 22
- C=C=CC(=O)CC(C)O → C=C=CC(=C)O.CC=O: 27
- CCOC(CC)C(C)(C)C → CC=O.CCCC(C)(C)C: 5
- C=CON(C)CNC → C/N=C/NC.CC=O: -41
- C=CON(C)CNC → C=NCNC.CC=O: -28
- CC(O)CC(N)=O → CC(N)=O.CC=O: 17
- C=C1N[C@H](C)[C@]1(Cl)OCC → CC1=C(Cl)C(C)N1.CC=O: 11
- C=CON(C)CNC → C/N=C\NC.CC=O: -33